Computed reactant, transition state and product (gas phase, no zero-point energy; from a machine-learned potential, ±0.5 kcal/mol)

C=C/C=C/CN.[F-] → C=C[CH-]/C=C\N.F (hydrogen transfer between molecules)

Reactant (Å):
C 0.59 0.00 0.99
C 0.39 0.06 -0.34
C 1.51 0.07 -1.27
C 1.36 0.15 -2.60
C -0.53 0.01 2.01
N -1.85 -0.39 1.57
H 1.60 -0.02 1.38
H -0.63 0.15 -0.73
H 2.51 0.01 -0.85
H 2.21 0.15 -3.27
H 0.37 0.21 -3.03
H -0.22 -0.62 2.85
H -0.60 1.02 2.43
H -1.80 -1.36 1.27
H -2.13 0.13 0.70
F -2.41 0.69 -0.83

Transition state (Å), 12.0 kcal/mol above it:
C 0.39 -0.03 0.79
C 0.31 -0.24 -0.55
C 1.47 -0.27 -1.40
C 1.50 -0.48 -2.73
C -0.67 0.10 1.75
N -1.99 -0.38 1.36
H 1.40 0.11 1.19
H -0.66 -0.37 -1.03
H 2.42 -0.11 -0.90
H 2.43 -0.49 -3.29
H 0.58 -0.64 -3.29
H -0.38 -0.27 2.73
H -0.84 1.46 1.96
H -1.92 -1.09 0.64
H -2.52 0.39 0.95
F -1.14 2.57 2.10

Product (Å), at 10.7 kcal/mol:
C 0.37 -0.09 0.80
C 0.28 -0.27 -0.57
C 1.43 -0.27 -1.41
C 1.50 -0.44 -2.76
C -0.65 -0.03 1.75
N -2.00 -0.45 1.41
H 1.37 0.04 1.20
H -0.69 -0.39 -1.04
H 2.38 -0.12 -0.89
H 2.44 -0.42 -3.28
H 0.60 -0.59 -3.35
H -0.38 -0.22 2.79
H -0.79 1.69 1.92
H -1.96 -1.17 0.69
H -2.51 0.32 0.99
F -1.01 2.64 2.03

Bond lengths, start to saddle to product (Å; atoms in order): C5-H13 1.10, 1.38, 1.73; H13-F16 3.74, 1.16, 0.98